Easiest reactions found, calculated (electronic energies, gas phase; relative to separate molecules; ±0.8 kcal/mol)

From C/C(S)=N/N.CC1=CC(C)C1

| product | barrier (kcal/mol) | reaction energy (kcal/mol) |
|---|---|---|
| CC(=S)N(N)[C@H]1[C@H](C)C[C@@H]1C | 26 | -30 |